Computed barriers for different R in [R]CC(O)(Br)OC (loss of methanol) (gas phase, no zero-point energy; products apart; lowest routes found)

R = 4-pyridyl: COC(O)(Br)Cc1ccncc1 → CO.O=C(Br)Cc1ccncc1

| R | barrier (eV) | reaction energy (eV) |
|---|---|---|
| 4-chlorophenyl | 1.86 ± 0.04 | 0.36 ± 0.04 |
| 4-pyridyl | 1.88 ± 0.04 | 0.39 ± 0.04 |
| methylsulfonyl | 2.26 ± 0.03 | 0.64 ± 0.03 |
| H | 1.90 ± 0.02 | 0.34 ± 0.02 |
| allyl | 1.88 ± 0.03 | 0.32 ± 0.03 |
| cyano | 2.02 ± 0.02 | 0.54 ± 0.02 |